Isomers, calculated energies in kcal/mol (gas phase, no zero-point energy; best shapes found; from a machine-learned potential, ±0.7 kcal/mol)

CC1=CC(Cl)=C(Cl)N=CC1  0
CC1=CC(Cl)=CN=CC1Cl  2
CC1=CC=NC(Cl)C(Cl)=C1  2
CC1C=CN=C(Cl)C(Cl)=C1  5
CC1(Cl)C=CN=CC(Cl)=C1  6
CC1=C[C@@]2(Cl)[C@H](Cl)N2C=C1  19
CC1=C[C@@]2(Cl)[C@H](Cl)N3[C@H]2[C@H]13  35

C=C1COC(=O)/C1=C/C  0
C=C(C=O)C(=C=O)CC  17
CCC1=C(C=O)CC1=O  21
CCC1=C2CC2OC1=O  47

C/C=C/N(C=C=O)PC  0
CPN1[C@@H]2[C@@H](C)C(=O)[C@@H]21  8
C#COC(C)/C=N\PC  30

CC(=O)C1CC1=O  0
C#CC(O)C(C)=O  7
C=C1OC1C(C)=O  11
C=C(O)C1OC1=C  21
CC(=O)[C@@]12C[C@H]1O2  34
C#CO/C=C(\C)O  38

CC(=O)O/C=C\CCC=O  0
CC(=O)O/C=C/CCC=O  1
C=COC(C=C)OC(C)=O  15
C=CO/C=C/COC(C)=O  16

O=CCC(Cl)/C=C\c1cccs1  0
C=C1O[C@@H](c2cccs2)[C@H]1CCl  14
C=COC(/C=C/Cl)c1cccs1  21

CP(C)C1=CC(C(F)(F)F)CCO1  0
CP(C)/C=C/C(CC=O)C(F)(F)F  10
C=COC(/C=C/C(F)(F)F)P(C)C  28

C[C@H](/C(O)=N\S)[C@@H](C)C=O  0
C[C@@H]1[C@H](C)C(=O)NO[C@@H]1S  16
C[C@@H]1[C@H](C)C(O)=NO[C@@H]1S  20
C[C@H]1[C@@H]2ON[C@@](O)(S2)[C@H]1C  25
CC[C@@H](C)[C@@H](S)ON=C=O  36
C/C(=C/S)[C@H](C)[C@H](O)N=O  50
C[C@@H]([C@@H](C)C=S)[C@@H](O)N=O  51

C[C@@H]1CC[C@@H]2C(=N)N[C@H]12  0
C[C@@H]1CCC[C@@H]1N=C=N  0
C[C@@H]1CC[C@@H]2C(N)=N[C@H]12  1
CC1C=NC(N)=CCC1  6
C=CCC[C@H]1C=N[C@@H]1N  34
C=C[C@@H](C)[C@@H]1C=C(N)N1  35

C=CCC(/C=C/c1ccncc1)CC=O  0
C=CC/C=C/C(OC=C)c1ccncc1  19
C=CC/C=C/C=C1\C=CN=CC1CC=O  26